Loss of carbon dioxide: 6 computed examples (gas phase, no zero-point energy; products apart; closed-shell steps only)

barrier, reaction energy in kcal/mol
CC#CCC(=O)CC(=O)O>>C=C(O)CC#CC.O=C=O  28.1 ± 0.4  +4.7 ± 0.4
CC(=O)CC(=O)CC(=O)O>>C=C(O)CC(C)=O.O=C=O  30.7 ± 0.4  +3.4 ± 0.4
C=C=CC(O)C(=O)O>>C=C/C=C/O.O=C=O  39.4 ± 0.3  -22.9 ± 0.3
O=C(O)CC(=O)CCl>>CC(=O)CCl.O=C=O  75.0 ± 0.6  -7.0 ± 0.6
CC(=O)NCC(=O)CCC(=O)O>>CCC(=O)CNC(C)=O.O=C=O  77.4 ± 0.8  -3.8 ± 0.8
O=C(O)CCC(=O)CBr>>CCC(=O)CBr.O=C=O  78.8 ± 0.6  -3.1 ± 0.6